Addition, calculated (gas phase, electronic energies; relative to separate molecules; closed-shell steps only)

(barrier; kcal/mol)
CC(C)=NS.N=C=C1COC1 → CC(C)(NS)C1(C#N)COC1: 12 ± 1
C=C(S)SNC.CN1SC([O-])=C=[S+]1 → C=C(S)SN(C)C1SN(C)SC1=O: 19 ± 2
CC(C=O)NN.FCCC1=CN1 → C[C@H](NN)[C@@H](O)[C@@H]1N/C1=C\CF: 21 ± 1
C=C(C)C1C=C1.CC1N=C(F)S1 → C=C(C)[C@H]1C[C@@H]1[C@@]1(F)N=C(C)S1: 26 ± 1
CC#CP(C)C.N=NC1CO1 → C=C=C(NNC1CO1)P(C)C: 29 ± 1
OC1=NCC1.SC1=CSCN1 → O[C@H]1CCN1[C@@H]1SCNC1=S: 33 ± 1
C=C=CCS.FC1C=NCC1 → C=C[C@H](CS)[C@@H]1N=CC[C@H]1F: 33 ± 1
C=CNC(=C)Br.NOC/C=N/O → C=CN[C@H](Br)C[C@H](CON)N=O: 35 ± 2
C/C=N/C(=O)O.Clc1ccco1 → C/C=N/C(=O)OC1C=C(Cl)OC1: 37 ± 1
NOC#CO.O=C(O)CF → NO/C=C(\O)O/C(O)=C\F: 40 ± 1
CC#CP(C)C.N=NC1CO1 → C/C=C(/N/N=C1/CO1)P(C)C: 42 ± 1
O=C1COPO1.OCC=C(O)O → OC(O)=CCOC1(O)COPO1: 42 ± 1
C=C(C#N)CO.OCC[SiH3] → CC(=C=N[SiH2]CCO)CO: 43 ± 1
C=C1[C@H](C)[C@H]1N.CC(=N)N → CC(=N)N[C@@]1(C)[C@H](C)[C@H]1N: 55 ± 1
CC(O)P1NO1.O=C1NC=C1F → C[C@H](O[C@]1(F)CNC1=O)P1NO1: 56 ± 1